Computed reactions, easiest found (gas phase, no zero-point energy; relative to separate molecules; ±0.8 kcal/mol)

**CC(=O)F.Oc1ccccc1**
→ C[C@@](O)(F)[C@@H]1C=CC=CC1=O: activation energy 30.2 kcal/mol   ΔE = 10.6 kcal/mol
→ C[C@@](O)(F)[C@H]1C=CC=CC1=O: activation energy 31.0 kcal/mol   ΔE = 12.0 kcal/mol
→ C[C@@]1(F)O[C@]2(O)C=C[C@H]1C=C2: activation energy 44.0 kcal/mol   ΔE = 28.7 kcal/mol
→ C[C@@]1(F)O[C@H]2C=C[C@@H]1C(O)=C2: activation energy 48.5 kcal/mol   ΔE = 31.4 kcal/mol
→ C=C(F)OC1C=CC=C(O)C1: activation energy 62.9 kcal/mol   ΔE = 43.5 kcal/mol
→ O=C(F)CC1(O)C=CCC=C1: activation energy 63.7 kcal/mol   ΔE = 14.8 kcal/mol
→ C[C@@H](F)O[C@@H]1C=CC=CC1=O: activation energy 70.9 kcal/mol   ΔE = 30.9 kcal/mol